Computed activation energies (gas phase, electronic energies; relative to separate molecules; closed-shell steps only; machine-learned potential)

Start: O=C=C(Br)OC1CCC1
* C1=CCC1.O=CC(=O)Br, barrier 166 ± 3 kJ/mol
* O=C1CCC[C@H]2O[C@@]12Br, barrier 187 ± 3 kJ/mol
* O=C[C@]1(Br)O[C@@H]2CC[C@@H]21, barrier 229 ± 9 kJ/mol
* O=C[C@]1(Br)O[C@@H]2C[C@H]1C2, barrier 239 ± 9 kJ/mol
* O=C1C[C@H]2CC[C@]1(Br)O2, barrier 247 ± 3 kJ/mol

Start: C#CNOC#C.N#CN=N
* N#CN1NC1C(=N)C=C=O, barrier 77 ± 3 kJ/mol

Start: CCCC(P)CC
* CC.CCCC=P, barrier 363 ± 9 kJ/mol
* C=C.CCC(C)P, barrier 397 ± 9 kJ/mol

Start: CO[C@]1(N=O)[C@@H](C)C1(O)O
* CC(C#[N+][O-])C(=O)O.CO, barrier 52 ± 3 kJ/mol
* C=CC(O)(O)/C(=N\O)OC, barrier 87 ± 3 kJ/mol
* CO[C@@]1(N=O)C(=O)[C@@H]1C.O, barrier 209 ± 3 kJ/mol

Start: COC(C)CS.NC(=S)C(=O)O
* CO[C@H](C)CS[C@@](N)(S)C(=O)O, barrier 123 ± 4 kJ/mol
* COC(C)CSSC(N)=C(O)O, barrier 129 ± 4 kJ/mol
* COC(C)CSC(O)(O)C(N)=S, barrier 160 ± 4 kJ/mol

Start: COC(C(=N)F)C(C)C
* COC(C#N)C(C)C.F, barrier 213 ± 3 kJ/mol
* C=O.CC(C)/C=C(/N)F, barrier 239 ± 3 kJ/mol
* C=CC.CO/C=C(/N)F, barrier 266 ± 3 kJ/mol
* COC(=C=N)C(C)C.F, barrier 273 ± 3 kJ/mol

Start: C#CC1=C(C(=C)O)C(=O)CC1
* O=C1CCC2=C=CCC(O)=C12, barrier 143 ± 2 kJ/mol
* C#CC1=C2C(=O)CC2(O)CC1, barrier 266 ± 2 kJ/mol
* O=C1CCC2=C=C[C@]3(O)C[C@]123, barrier 321 ± 9 kJ/mol

Start: B/C(=C\P)OC(C)=O
* CC1=[O+][BH2-]C(C=P)O1, barrier 141 ± 2 kJ/mol
* BC#CP.CC(=O)O, barrier 159 ± 2 kJ/mol
* B[C@H]1OC(=O)C[C@@H]1P, barrier 379 ± 2 kJ/mol